Isomers, calculated energies in kcal/mol (electronic energies, gas phase; best shapes found; ±0.5 kcal/mol)

CC(C)(Cl)CP < CC(C)(P)CCl < CC(CP)CCl
0, 2, 4